Lowest calculated barriers found (gas phase, no zero-point energy; relative to separate molecules; products apart, ions in contact; closed-shell steps only)

Reactions of C=C=CCSC.CB1CC(=O)C1

| product | barrier (kcal/mol) | reaction energy (kcal/mol) |
|---|---|---|
| C=C(/C=C\SC)C1(O)CB(C)C1 | 36.9 ± 0.9 | -25.0 ± 0.8 |
| C#CC(CSC)C1(O)CB(C)C1 | 37.4 ± 0.8 | -10.7 ± 0.8 |
| CSCC#CCC1(O)CB(C)C1 | 37.6 ± 0.8 | -13.3 ± 0.8 |


Reactions of CC(O)C(=N)Cl

| product | barrier (kcal/mol) | reaction energy (kcal/mol) |
|---|---|---|
| CC(O)=C=N.Cl | 49.7 ± 0.5 | 37.0 ± 0.4 |
| C[C@@H]1O[C@]1(N)Cl | 49.9 ± 0.4 | 17.2 ± 0.4 |
| CC(Cl)C(=N)O | 75.3 ± 0.4 | -8.3 ± 0.4 |
| C=CC(=N)Cl.O | 76.8 ± 0.4 | 14.5 ± 0.4 |
| CC(O)/C=N\Cl | 85.6 ± 0.6 | 29.6 ± 0.4 |
| CC(=O)C(=N)Cl.[H][H] | 94.0 ± 0.4 | 26.2 ± 0.4 |
| C.N=C(Cl)C=O | 94.2 ± 0.5 | 17.6 ± 0.4 |


Reactions of C=C(CCN)ON

| product | barrier (kcal/mol) | reaction energy (kcal/mol) |
|---|---|---|
| C=C(C)ON.C=N | 51.5 ± 0.5 | 21.4 ± 0.5 |
| CC1(CCN)NO1 | 75.2 ± 0.5 | -1.7 ± 0.5 |
| C#CCCN.NO | 82.0 ± 0.5 | 32.6 ± 0.5 |
| C=C=CCN.NO | 82.8 ± 0.5 | 32.5 ± 0.5 |


Reactions of O=N[C@@H]1N[C@H]1OO

| product | barrier (kcal/mol) | reaction energy (kcal/mol) |
|---|---|---|
| O=C/[NH+]=C\N=O.[OH-] | 26.5 ± 2.1 | -25.5 ± 2.1 |
| O/N=C\N=C\OO | 28.7 ± 0.5 | -35.6 ± 0.5 |
| O/N=C1/NC1OO | 65.3 ± 0.5 | 0.0 ± 0.5 |


Reactions of CC1=C=C(C#N)NC=N1

| product | barrier (kcal/mol) | reaction energy (kcal/mol) |
|---|---|---|
| C/C(C#CC#N)=N/C=N | 24.8 ± 0.6 | 1.0 ± 0.7 |


Reactions of C[C@@H]1CC(C)(C)C[C@H]1S

| product | barrier (kcal/mol) | reaction energy (kcal/mol) |
|---|---|---|
| CC(C=S)CC(C)(C)C | 73.6 ± 0.6 | 16.7 ± 0.6 |
| CCCC(C)(C)CC=S | 73.9 ± 0.6 | 17.1 ± 0.6 |
| C=C(C)C[C@@H](C)[C@@H](C)S | 105.5 ± 0.7 | 17.1 ± 0.6 |